Substitution at carbon, calculated (gas phase, electronic energies; relative to separate molecules; closed-shell steps only)

(barrier; kJ/mol)
- C=[N+]=[N-].CN=[N+]=[N-] → C=[N+]=NC.[N-]=[N+]=[N-]: 306 ± 2
- C=[N+]=[N-].c1cc[nH]c1 → N#N.[CH2-][NH+]1C=CC=C1: 144 ± 3
- NN.[N-]=[N+]=CB(O)O → N#N.N[NH2+]C=[B-](O)O: 148 ± 2
- C=[N+]=[N-].N#Cc1ccc(C=[N+]=[N-])cc1 → C=N/N=C\c1ccc(C#N)cc1.N#N: 118 ± 4
- CN.[N-]=[N+]=CB(O)O → C[NH2+]C=[B-](O)O.N#N: 139 ± 3
- CN(C)C.CP(C)C=[N+]=[N-] → CP(C)[CH-][N+](C)(C)C.N#N: 103 ± 3
- C=[N+]=[N-].CN=[N+]=[N-] → C=N/N=N/C.N#N: 94 ± 2
- C=[N+]=[N-].P → C=[PH3].N#N: 109 ± 1
- C=[N+]=[N-].CS → N#N.[CH2-][SH+]C: 115 ± 1
- N.[N-]=[N+]=CC(F)(F)F → N#N.[NH3+][CH-]C(F)(F)F: 117 ± 2
- C=[N+]=[N-].CNC → N#N.[CH2-][NH+](C)C: 103 ± 2
- C#CC=[N+]=[N-].NN → C#C[CH-][NH2+]N.N#N: 104 ± 2